Isomers, calculated energies in kcal/mol (gas phase, no zero-point energy; best shapes found; from a machine-learned potential)

C=C/C=C(\N=C)C(=C)Br  0.0
C=C=C/C(N=C)=C(/C)Br  13.4 ± 0.6
C#C/C=C(/NC)C(=C)Br  14.3 ± 0.6
C=C=C/C(=N\C)C(=C)Br  15.8 ± 0.6
C=C=CC1=C(Br)CN1C  27.9 ± 0.6
C=NC1(C(=C)Br)C=C1C  30.7 ± 0.6
C#C[C@H]1/C(=N\C)[C@]1(C)Br  34.4 ± 0.6

CC(=O)/C(N)=C\N  0.0
CC(=O)C1(N)CN1  16.9 ± 0.5
C=[NH+]/C(N)=C(\C)[O-]  25.8 ± 0.5
CC(=O)NC[C]N  26.9 ± 0.5
C[C@]1(O)N2C[C@@]21N  44.8 ± 0.5
CC(=O)C1([NH3+])[CH-]N1  79.8 ± 0.5

O/C=C1\CC1(C=S)CS  0.0
O/C=C1\C[C@]12CS[C@@H]2S  2.8 ± 0.7
OCC1=C(CSC=S)C1  17.2 ± 0.7
C=C(C=[OH+])C(=C)C([S-])S  28.3 ± 2.1

N#CCC1N=C1C(=O)S  0.0
C=C/N=C\C(=S)OC#N  13.5 ± 0.7
N#CO/C(S)=C1\CC=N1  24.1 ± 0.6
C=CN=C=C(S)OC#N  30.8 ± 0.6
C=C[NH+]=C=C([S-])OC#N  36.0 ± 0.7